Calculated reaction energies (electronic energies, gas phase; products apart; from a machine-learned potential, ±0.7 kcal/mol)

product, reaction energy (kcal/mol)

Reactions of OC(=C=C(F)Cl)C1C=CC1
C=C/C=C/C(O)=C=C(F)Cl	-14.2
F.O=C(C#CCl)C1C=CC1	7.7
C1=CCC1.O=C=C=C(F)Cl	13.7
OC1=C[C@@](F)(Cl)[C@H]2C=C[C@@H]12	-40.6